Calculated relative energies of isomers, kJ/mol (electronic energies, gas phase; best shapes found; ±2 kJ/mol)

CCC(C)(N)NCO < CCN(C)C(C)(N)O < CCC(C)(N)N(C)O
0, 18, 150

CC1=NCCC1N < C=C1NCCC1N < C=C(C=N)NCC < C[C@@]12NCC[C@@H]1N2 < C=CN/C(C)=C/N < C[C@@]12NC[C@@H]1[C@@H]2N < [CH-]=C1[NH2+]CCC1N < C=C1[NH2+]C[CH-]C1N
0, 32, 59, 74, 90, 164, 316, 354